Computed reactions, easiest found (electronic energies, gas phase; reactants and products apart; closed-shell steps only; from a machine-learned potential)

product, reaction energy, barrier (kJ/mol)

From O=C(O)Cc1ccc(C2CCC2)[nH]1
O.O=C=Cc1ccc(C2CCC2)[nH]1	159 ± 4	327 ± 4  (loss of water)

* * *

From C=C=C(Cl)CO.ON1CC12CO2
OC/C(Cl)=C/CON1CC12CO2	-126 ± 4	200 ± 4  (addition)

* * *

From COCC1(N=S)NCCS1
CO[C@H]1N(S)[C@]12NCCS2	-2 ± 9	270 ± 9

* * *

From C[C@H]1O[C@H]1OCCl
CC(C=O)OCCl	-64 ± 2	238 ± 2
CC(=O)COCCl	-81 ± 2	244 ± 2
C=CC(O)OCCl	-46 ± 2	257 ± 2
CCC(=O)OCCl	-154 ± 2	279 ± 9

* * *

From c1c[nH]c(-c2ccncc2)c1
C1=C/C(=C2\C=CN=CC2)N=C1	155 ± 3	266 ± 3  (hydrogen shift)

* * *

From F[B-](F)(F)[N+]#Cc1ccc(CS)cc1
FB(F)/N=C(\F)c1ccc(CS)cc1	77 ± 4	168 ± 4  ([1,3] shift of a group)

* * *

From CO[C@H](N)[C@H](C)C=S
C/C=C/S.COC=N	50 ± 2	134 ± 2
COC(=N)C(C)CS	-62 ± 2	180 ± 2
CO/C=C(\C)C=S.N	36 ± 2	234 ± 2  (loss of ammonia)
CC(C=N)C=S.CO	77 ± 2	249 ± 2  (loss of methanol)
COC(N)/C(C)=C/S	-4 ± 2	261 ± 2  ([1,3] hydrogen shift)

* * *

From Nc1ccc[nH]1
NC1=NCC=C1	18 ± 2	190 ± 2  ([1,5] hydrogen shift)
NC1C=CC=N1	68 ± 2	214 ± 2  ([1,5] hydrogen shift)
[NH3+]c1ccc[n-]1	153 ± 2	222 ± 2  ([1,3] hydrogen shift)
[NH3+][c-]1cccn1	153 ± 2	222 ± 2  ([1,3] hydrogen shift)
[NH-]C1=CC=C[NH2+]1	204 ± 2	324 ± 2  ([1,3] hydrogen shift)
N=C1CC=CN1	32 ± 2	325 ± 2  ([1,3] hydrogen shift)
N=C1C=CCN1	31 ± 2	392 ± 2  ([1,5] hydrogen shift)